Calculated reaction path (gas phase, electronic energies; machine-learned potential, ±0.7 kcal/mol)

CO/C(OC=O)=C(\C)CBr → C=C(C)C(=O)OC.O=CBr

19
reactant, positions in Å
C -2.166 0.937 1.150
O -0.962 1.134 0.416
C -0.098 0.110 0.307
O -0.457 -1.072 0.942
C -1.277 -1.900 0.235
O -1.788 -1.638 -0.807
C 1.078 0.220 -0.320
C 1.482 1.482 -1.016
C 2.004 -0.931 -0.367
Br 1.902 -1.886 -2.094
H -2.624 1.918 1.211
H -1.963 0.565 2.152
H -2.834 0.257 0.624
H -1.395 -2.831 0.794
H 1.668 1.277 -2.071
H 0.712 2.242 -0.942
H 2.406 1.879 -0.590
H 3.041 -0.616 -0.306
H 1.796 -1.684 0.381

19
transition state, 28.2 kcal/mol above the reactant
C -2.236 0.807 1.074
O -0.930 1.103 0.537
C -0.069 0.122 0.455
O -0.406 -1.065 0.826
C -1.009 -2.034 -0.345
O -1.797 -1.544 -1.063
C 1.208 0.395 -0.092
C 1.481 1.666 -0.846
C 2.098 -0.634 -0.011
Br 1.072 -2.560 -1.608
H -2.766 1.750 1.046
H -2.138 0.448 2.095
H -2.731 0.066 0.454
H -0.907 -2.999 0.130
H 1.469 1.469 -1.918
H 0.729 2.420 -0.632
H 2.457 2.069 -0.585
H 3.072 -0.556 -0.471
H 1.926 -1.462 0.653

19
product, -8.1 kcal/mol relative to the reactant
C -2.258 0.757 0.673
O -0.906 1.086 0.326
C -0.014 0.116 0.563
O -0.317 -0.956 1.038
C -1.159 -2.684 -0.979
O -2.072 -2.121 -1.471
C 1.360 0.524 0.164
C 1.564 1.876 -0.449
C 2.342 -0.358 0.369
Br 0.533 -2.941 -1.898
H -2.833 1.651 0.465
H -2.321 0.494 1.726
H -2.608 -0.075 0.070
H -1.112 -3.128 0.015
H 0.968 1.985 -1.353
H 1.255 2.665 0.236
H 2.612 2.019 -0.699
H 3.362 -0.125 0.097
H 2.128 -1.320 0.808

Changing bonds at start, saddle and product (Å; atoms numbered as listed): O4–C5 1.36, 1.63, 2.79; C9–Br10 1.98, 2.70, 3.88; C5–Br10 3.94, 2.49, 1.94